Lowest calculated barriers found (electronic energies, gas phase; reactants and products apart; machine-learned potential, ±0.6 kcal/mol)

{
  "reactant": "Cl[SiH2]c1ccncc1.F",
  "reactions_kcal_mol": [
    {
      "product": "F[SiH](Cl)c1ccncc1.[H][H]",
      "reaction_energy": -30.3,
      "barrier": 33.6
    },
    {
      "product": "F[SiH2]Cl.c1ccncc1",
      "reaction_energy": -33.8,
      "barrier": 34.9
    },
    {
      "product": "F[SiH2]C1(Cl)C=CN=CC1",
      "reaction_energy": 6.0,
      "barrier": 41.2
    },
    {
      "product": "FC1CC([SiH2]Cl)=CC=N1",
      "reaction_energy": 14.5,
      "barrier": 61.5,
      "type": "addition"
    },
    {
      "product": "F[C@@H]1C=NC=C[C@H]1[SiH2]Cl",
      "reaction_energy": 20.2,
      "barrier": 64.8,
      "type": "addition"
    }
  ]
}